Partners for COCOCCC(=O)O: lowest calculated barriers found (gas phase, no zero-point energy; reactants and products apart; closed-shell steps only)

| partner | products | barrier (kJ/mol) | reaction energy (kJ/mol) |
|---|---|---|---|
| hydrogen cyanide | COCOCCC(=O)OC=N | 102 ± 3 | -18 ± 3 |
| boron trifluoride | COCOCCC(=O)F.OB(F)F | 113 ± 4 | 63 ± 4 |
| phosphaethene | COCOC/C=C(\O)OPC | 132 ± 3 | -45 ± 3 |
| cyclopentadiene | COCOCCC(=O)OC1C=CCC1 | 159 ± 2 | -54 ± 2 |
| vinyl alcohol | C=COC(O)(O)CCOCOC | 166 ± 2 | 0 ± 2 |
| ammonia | COCOCCC(N)(O)O | 174 ± 3 | -1 ± 3 |
| water | COCOCCC(O)(O)O | 177 ± 2 | -1 ± 2 |
| methanethiol | COCOCCC(O)(O)SC | 180 ± 3 | 3 ± 3 |
| methyl vinyl ether | CO/C=C/C(O)(O)CCOCOC | 283 ± 3 | -3 ± 2 |